Calculated barriers (electronic energies, gas phase; closed-shell steps only)

**CCC(C)SC1(C)CC1**
  C=C(C)CSC(C)CC   barrier 300 ± 9 kJ/mol
  C=C1CC1.CCC(C)S   barrier 358 ± 3 kJ/mol
  C/C=C(/C)SC(C)CC   barrier 425 ± 3 kJ/mol